Lowest calculated barriers found (gas phase, electronic energies; closed-shell steps only; from a machine-learned potential, ±0.8 kcal/mol)

{"reactant": "CCC1(C)CCC/C(=C/N)C1", "reactions_kcal_mol": [{"product": "CC[C@]1(C)CCC[C@H](C=N)C1", "barrier": 75.1, "reaction_energy": -0.1}]}